Computed reactions, easiest found (electronic energies, gas phase; relative to the pair in contact; products in contact; from a machine-learned potential, ±0.4 kcal/mol)

reaction, reaction energy, barrier (kcal/mol)
C1=C[C@H]([C@H]2CO2)CC1.[OH-] -> O.[C-]1=CCC[C@H]1[C@H]1CO1 | +8.2 | 9.3
C1=C[C@H]([C@H]2CO2)CC1.[OH-] -> O.[C-]1=C[C@H]([C@H]2CO2)CC1 | +9.4 | 11.1
C1=C[C@H]([C@H]2CO2)CC1.[OH-] -> C1=C[C@H]([C@H]2CO2)C[CH-]1.O | +3.5 | 12.9